Computed reactions, easiest found (electronic energies, gas phase; reactants and products apart)

**O=C1CC(c2ccc(F)cc2)C(=O)N1**
1. O=C1N=C(O)CC1c1ccc(F)cc1; reaction energy 66 ± 4 kJ/mol   activation energy 226 ± 4 kJ/mol
2. O=C1CC(c2ccc(F)cc2)C(O)=N1; reaction energy 66 ± 4 kJ/mol   activation energy 227 ± 4 kJ/mol
3. O=C=NC(=O)C/C=C1/C=CC(F)=CC1; reaction energy 199 ± 4 kJ/mol   activation energy 342 ± 4 kJ/mol
4. NC(=O)C(C=C=O)c1ccc(F)cc1; reaction energy 129 ± 4 kJ/mol   activation energy 351 ± 4 kJ/mol
5. O=C1C[C@@]2(c3ccc(F)cc3)O[C@H]2N1; reaction energy 142 ± 4 kJ/mol   activation energy 351 ± 9 kJ/mol
6. NC(=O)CC(=C=O)c1ccc(F)cc1; reaction energy 121 ± 4 kJ/mol   activation energy 364 ± 4 kJ/mol
7. O=C=NC(=O)CCc1ccc(F)cc1; reaction energy 71 ± 4 kJ/mol   activation energy 450 ± 4 kJ/mol
8. CC(C(=O)N=C=O)c1ccc(F)cc1; reaction energy 71 ± 4 kJ/mol   activation energy 458 ± 4 kJ/mol

* * *

**COCOCCl.N=C1CCNS1**
1. COCOCN1CCC(=N)S1.Cl; reaction energy 18 ± 4 kJ/mol   activation energy 179 ± 4 kJ/mol

* * *

**CCCCC(O)F**
1. CCCCC=O.F; reaction energy 48 ± 2 kJ/mol   activation energy 186 ± 2 kJ/mol
2. CCC/C=C\F.O; reaction energy 93 ± 2 kJ/mol   activation energy 338 ± 2 kJ/mol
3. CCCC.O=CF; reaction energy 38 ± 2 kJ/mol   activation energy 372 ± 2 kJ/mol

* * *

**C=C=C/C(C)=N\NC(=C)C**
1. C=C/C=C(C)\N=N\C(=C)C; reaction energy -59 ± 3 kJ/mol   activation energy 103 ± 3 kJ/mol
2. C=C=C/C(C)=[NH+]\[N-]C(=C)C; reaction energy 59 ± 3 kJ/mol   activation energy 310 ± 3 kJ/mol

* * *

**C[C@@H]1[SiH2]OC[C@@]1(Cl)C=N**
1. CC1[SiH2]OC=C1C=N.Cl; reaction energy 40 ± 3 kJ/mol   activation energy 227 ± 3 kJ/mol
2. C[C@@H]1[Si@H]2N=C[C@]1(Cl)CO2.[H][H]; reaction energy 46 ± 3 kJ/mol   activation energy 241 ± 3 kJ/mol
3. C=C[SiH2]OC/C(Cl)=C/N; reaction energy 66 ± 3 kJ/mol   activation energy 243 ± 3 kJ/mol
4. C[C@@]1(Cl)[SiH2]OC[C@@H]1C=N; reaction energy 4 ± 3 kJ/mol   activation energy 253 ± 3 kJ/mol
5. CC1[SiH2]OCC1=C=N.Cl; reaction energy 105 ± 3 kJ/mol   activation energy 298 ± 3 kJ/mol
6. C[C@@H]1[Si@H]2NC[C@]1(Cl)CO2; reaction energy -114 ± 3 kJ/mol   activation energy 301 ± 3 kJ/mol
7. C[C@H]([SiH3])[C@](Cl)(C=N)C=O; reaction energy 158 ± 3 kJ/mol   activation energy 345 ± 3 kJ/mol
8. C#N.C[C@@H]1[SiH2]OC[C@@H]1Cl; reaction energy 41 ± 3 kJ/mol   activation energy 418 ± 3 kJ/mol

* * *

**C[SiH2][C@@](C)(N)C1=CNO[C@@H]1N**
1. C[SiH2]C(C)(N)/C(C=[NH2+])=C/N[O-]; reaction energy 6 ± 3 kJ/mol   activation energy 127 ± 3 kJ/mol
2. C[SiH2]C(C)(N)c1cnoc1.N; reaction energy -55 ± 3 kJ/mol   activation energy 175 ± 3 kJ/mol
3. C[SiH2][C@@](C)(N)[C@H](C=N)C(N)=O; reaction energy -231 ± 3 kJ/mol   activation energy 202 ± 3 kJ/mol

* * *

**CC(N)/C(=C\N)CCP**
1. C/C=C(/C=N)CCP.N; reaction energy 39 ± 3 kJ/mol   activation energy 159 ± 3 kJ/mol
2. C[C@@H](N)[C@H]1CCP[C@@H]1N; reaction energy -68 ± 3 kJ/mol   activation energy 202 ± 3 kJ/mol
3. C.N=C/C(=C/N)CCP; reaction energy 52 ± 3 kJ/mol   activation energy 248 ± 3 kJ/mol
4. C[C@@H](N)[C@]1([CH-][NH3+])CCP1; reaction energy 219 ± 3 kJ/mol   activation energy 249 ± 3 kJ/mol
5. C[C@@H](N)[C@@H](C=N)CCP; reaction energy -3 ± 3 kJ/mol   activation energy 296 ± 3 kJ/mol
6. C.N=C/C(=C\N)CCP; reaction energy 28 ± 3 kJ/mol   activation energy 322 ± 9 kJ/mol

* * *

**O=C1CC(CCO)C(=O)N1**
1. O=C1C[C@@H]2CCO[C@]2(O)N1; reaction energy 23 ± 3 kJ/mol   activation energy 188 ± 3 kJ/mol
2. O=C1N=C(O)CC1CCO; reaction energy 69 ± 3 kJ/mol   activation energy 231 ± 3 kJ/mol
3. O=C1CC(CCO)C(O)=N1; reaction energy 74 ± 3 kJ/mol   activation energy 232 ± 3 kJ/mol
4. O=C1C[C@@H]2CCO[C@@]2(O)N1; reaction energy 92 ± 3 kJ/mol   activation energy 251 ± 3 kJ/mol
5. NC(=O)C1CCOC(=O)C1; reaction energy 17 ± 3 kJ/mol   activation energy 264 ± 3 kJ/mol
6. C=CC1CC(=O)NC1=O.O; reaction energy 61 ± 3 kJ/mol   activation energy 288 ± 3 kJ/mol
7. O=C1NC(O)=CC1CCO; reaction energy 100 ± 3 kJ/mol   activation energy 334 ± 3 kJ/mol
8. O=C1CC(CCO)=C(O)N1; reaction energy 85 ± 3 kJ/mol   activation energy 354 ± 3 kJ/mol
9. NC(=O)CC(=C=O)CCO; reaction energy 136 ± 3 kJ/mol   activation energy 355 ± 3 kJ/mol
10. NC(=O)C(C=C=O)CCO; reaction energy 143 ± 3 kJ/mol   activation energy 361 ± 3 kJ/mol
11. N=C(O)C(C=C=O)CCO; reaction energy 199 ± 3 kJ/mol   activation energy 372 ± 3 kJ/mol
12. N=C1OC(=O)CC1CCO; reaction energy 81 ± 3 kJ/mol   activation energy 382 ± 3 kJ/mol
13. O=C1N[C@@]2(O)C[C@@H]1C[C@@H]2O; reaction energy 54 ± 3 kJ/mol   activation energy 387 ± 3 kJ/mol
14. C=O.CC1CC(=O)NC1=O; reaction energy 82 ± 3 kJ/mol   activation energy 404 ± 3 kJ/mol
15. O=C=NC(=O)CCCCO; reaction energy 87 ± 3 kJ/mol   activation energy 456 ± 3 kJ/mol
16. CC(CCO)C(=O)N=C=O; reaction energy 80 ± 3 kJ/mol   activation energy 462 ± 3 kJ/mol